Loss of formaldehyde, calculated (electronic energies, gas phase; reactants and products apart; closed-shell steps only; machine-learned potential)

(reaction energy, barrier; kcal/mol)
CCC=C=C(OC)C(C)=O>>C=O.CCCC#CC(C)=O  +13.0 ± 0.4  53.4 ± 0.4
CS(=O)C(O)(C#N)CO>>C=O.C[S+](O)[C-](O)C#N  +49.6 ± 0.6  51.5 ± 0.7
C=CC(=O)CO>>C=O.CC=C=O  +25.4 ± 0.2  60.1 ± 0.3
C=C1CC(=O)P(CO)C1>>C=C1CPC(=O)C1.C=O  +22.9 ± 0.6  59.2 ± 0.6
CCC=C=C(OC)C(C)=O>>C=O.CCC=C=C=C(C)O  +29.5 ± 0.4  74.3 ± 0.4
N#CC(O)(CO)CBr>>C=O.N=C=C(O)CBr  +48.9 ± 0.6  54.8 ± 0.6
CC1(C)CCC(C=O)C1>>C=O.CC1(C)CC=CC1  +29.9 ± 0.4  77.7 ± 0.4
N#CC(O)(C=O)Cc1ccc(Cl)cc1>>C=O.N#CC(=O)Cc1ccc(Cl)cc1  +21.9 ± 1.0  104.3 ± 1.0
C/N=C(\C)N(S)CO>>C=O.CN/C(C)=N/S  +16.7 ± 0.6  21.4 ± 0.6
CC(C)=CC(Br)CO>>C=O.CC(C)/C=C\Br  +25.3 ± 0.6  58.0 ± 0.6
N#CCC(O)(C#N)CO>>C=O.N#CC[C-]([OH2+])C#N  +91.7 ± 0.7  82.1 ± 0.6
COC(O)(C#N)CCC#N>>C=O.N#CCCC(O)=C=N  +44.6 ± 0.7  66.6 ± 0.7
CC(=S)C1C=C1CO>>C=O.CC(=S)C1C=C1  +21.9 ± 0.6  93.4 ± 0.6
COC(=O)CC(O)(C#N)CO>>C=O.COC(=O)CC(O)=C=N  +52.6 ± 0.8  57.3 ± 0.8
CC(=O)C(O)(C#N)CCCO>>C=O.CCC(O)(C#N)C(C)=O  +18.6 ± 0.8  99.7 ± 0.8
O=C(/C=C\O)CO>>C=O.O=C/C=C\O  +35.5 ± 0.3  115.0 ± 0.3
N#CC(O)(CO)c1ccccc1>>C=O.N#CC(O)c1ccccc1  +25.5 ± 0.8  98.5 ± 0.8
C=CC(=O)CCO>>C=CC(C)=O.C=O  +20.4 ± 0.3  94.7 ± 0.3
C=CCCC(=O)/C=C/CO>>C=CCCC(=O)C=C.C=O  +20.3 ± 0.4  94.7 ± 0.4
CC(C)CCOCN>>C=O.CC(C)CCN  +16.4 ± 0.6  75.3 ± 0.6
OCO/C=C\Br>>C=O.O/C=C\Br  +10.5 ± 0.4  48.6 ± 0.4
CNC(NCO)=C(C)C>>C=O.CNC(=N)C(C)C  +6.6 ± 0.6  31.9 ± 0.6
CC1SC(=O)C=C1CO>>C=O.CC1C=CC(=O)S1  +21.0 ± 0.6  95.3 ± 0.7
C=CCCCC(C)C=O>>C=CCCCC=C.C=O  +32.5 ± 0.4  80.5 ± 0.4
C#[N+][O-].CC/C=C/C(C)=O>>C#N.C=O.CC/C=C/C=O  -23.1 ± 0.7  109.6 ± 2.1